Dissociation, calculated barrier and reaction energy (electronic energies, gas phase; products in contact; machine-learned potential, ±0.6 kcal/mol)

barrier, reaction energy in kcal/mol
- CCSC(C)(N)Br → CCSC(C)=[NH2+].[Br-]: 10.4, +1.3
- C[C@H]1C=C(N)[C@](N)(Cl)C1 → CC1C=C(N)C(=[NH2+])C1.[Cl-]: 11.2, -1.1
- C/N=C\CC(Br)(COC)NC → C/N=C\C/C(COC)=[NH+]\C.[Br-]: 15.3, +3.0
- C/N=C\CC(Br)(COC)NC → C/N=C\C/C(COC)=[NH+]/C.[Br-]: 15.8, +4.6
- FCNC(F)(Br)CS → FC/[NH+]=C(\F)CS.[Br-]: 20.7, +8.3